Calculated relative energies of isomers, kcal/mol (gas phase, electronic energies; best shapes found; machine-learned potential, ±0.6 kcal/mol)

isomer,energy
C/C=C/C=C/CF,0.0
CC/C=C/C=C/F,0.9
C=C/C=C\CCF,2.5
C=CC/C=C/CF,6.7
FC/C=C/C1CC1,12.0

---

isomer,energy
CN(C)C1CCC=C1[SiH3],0.0
C=CC/C([SiH3])=C/N(C)C,19.0
CN(C)/C=C(\[SiH3])C1CC1,23.6

---

isomer,energy
C/C=C\OCO[SiH2]C(C)CC,0.0
CC[C@@H]1OCOC[C@H](C)[Si@H]1C,4.9
CC[C@@H](OC[C@@H](C)C=O)[SiH2]C,16.3
C/C=C\OCOC(CC)[SiH2]C,30.7

---

isomer,energy
CC#C/C=C(\ON=O)C1CC1,0.0
CC#C/C=C(/C1CC1)[N+](=O)[O-],2.1
CC1=C=CC(C2CC2)=[N+]([O-])O1,25.6

---

isomer,energy
CO/C(=C/C#N)C1CC1,0.0
COC1=CCCC2=NC12,24.7
N=C=CC1(C2CC2)CO1,32.5
COC(=C=C=N)C1CC1,33.2
COC(C=C=N)=C1CC1,37.1

---

isomer,energy
CC(=O)OC(C)C(=O)C1CC1,0.0
COC1=CCCC1OC(C)=O,1.3
C=C(C)/C(=C/OC(C)=O)OC,19.8
C=CC/C(=C/OC(C)=O)OC,25.4
CO/C(=C\OC(C)=O)C1CC1,30.9